Easiest reactions found, calculated (gas phase, electronic energies; products apart; closed-shell steps only)

{"reactant": "C=C1CCC(C)C=C1N", "reactions_ev": [{"product": "CC1=CC(N)=C(C)CC1", "barrier": 2.86, "reaction_energy": -0.04, "error": 0.03, "type": "[1,5] hydrogen shift"}, {"product": "C=C1CC[C@H]2C[C@]1(N)C2", "barrier": 3.37, "reaction_energy": 0.64, "error": 0.09}, {"product": "CC1=C(N)[C@@H]2C[C@@H]2CC1", "barrier": 3.51, "reaction_energy": 0.45, "error": 0.09}]}
{"reactant": "BP/C(N)=C(/O)OCC(=C)O", "reactions_ev": [{"product": "BPC(N)(CC(=C)O)C(=O)O", "barrier": 1.26, "reaction_energy": -1.23, "error": 0.03, "type": "[3,3] sigmatropic shift"}, {"product": "BP[C@@]1(N)C[C@@H](O)COC1=O", "barrier": 2.48, "reaction_energy": -1.17, "error": 0.04}]}
{"reactant": "CC1(F)CNSS1", "reactions_ev": [{"product": "CC(=S)CN=S.F", "barrier": 1.86, "reaction_energy": 1.98, "error": 0.02, "type": "loss of hydrogen fluoride"}, {"product": "C=C1CNSS1.F", "barrier": 2.47, "reaction_energy": 0.69, "error": 0.02, "type": "loss of hydrogen fluoride"}, {"product": "C=C(F)CNSS", "barrier": 2.6, "reaction_energy": 0.73, "error": 0.03}, {"product": "CC(F)(S)CN=S", "barrier": 2.67, "reaction_energy": 1.45, "error": 0.09}]}
{"reactant": "BC(C)(C)O[C@@H](C)[C@H](P)C=N", "reactions_ev": [{"product": "C/C(=[O+]/[BH2-]C(C)C)C(P)C=N", "barrier": 1.67, "reaction_energy": -0.71, "error": 0.03}, {"product": "BC(C)(C)OC(C)CP.C#N", "barrier": 4.3, "reaction_energy": 0.38, "error": 0.04, "type": "loss of hydrogen cyanide"}]}
{"reactant": "C=C/N=C(\\N)C(=O)CC", "reactions_ev": [{"product": "C/C=N\\C(=N)C(=O)CC", "barrier": 1.45, "reaction_energy": 0.23, "error": 0.03, "type": "[1,5] hydrogen shift"}, {"product": "CCC(=O)C1(N)CC=N1", "barrier": 2.27, "reaction_energy": 0.8, "error": 0.03, "type": "ring closure (ring of 4)"}, {"product": "C=C/N=C\\N.CC=C=O", "barrier": 3.65, "reaction_energy": 1.56, "error": 0.03}, {"product": "CCC(=O)C(=N)N1CC1", "barrier": 3.65, "reaction_energy": 0.95, "error": 0.1}]}
{"reactant": "CO[C@@](N)(CN)[C@@H](C)CCO", "reactions_ev": [{"product": "C=O.COC(N)(CN)C(C)C", "barrier": 3.94, "reaction_energy": 0.84, "error": 0.03, "type": "loss of formaldehyde"}]}
{"reactant": "C=NO/C(Cl)=N/CO", "reactions_ev": [{"product": "C#N.O=C(Cl)NCO", "barrier": 1.07, "reaction_energy": -2.3, "error": 0.02, "type": "loss of hydrogen cyanide"}, {"product": "C=NOC(=N)Cl.C=O", "barrier": 2.19, "reaction_energy": 0.63, "error": 0.03, "type": "loss of formaldehyde"}, {"product": "C=NOC(O)(Cl)N=C", "barrier": 2.64, "reaction_energy": -0.08, "error": 0.02, "type": "[1,3] shift of a group"}]}
{"reactant": "CCCNCOCCC", "reactions_ev": [{"product": "C=CC.CCCNCO", "barrier": 3.32, "reaction_energy": 0.67, "error": 0.03, "type": "loss of propene"}, {"product": "C=O.CCC.CCC=N", "barrier": 3.91, "reaction_energy": 1.11, "error": 0.03}]}
{"reactant": "OC1=CSCC2=C(C2)O1", "reactions_ev": [{"product": "C=C1CC12OC(O)=CS2", "barrier": 1.5, "reaction_energy": -0.66, "error": 0.09, "type": "[1,3] shift of a group"}, {"product": "O=C1CSCC2=C(C2)O1", "barrier": 2.01, "reaction_energy": -0.94, "error": 0.03, "type": "[1,3] hydrogen shift"}, {"product": "O=C=CSCC1=C(O)C1", "barrier": 2.08, "reaction_energy": -0.02, "error": 0.03}, {"product": "C=C1CC1OC(=O)C=S", "barrier": 2.81, "reaction_energy": -0.87, "error": 0.03}, {"product": "O=C1C/C1=C/S/C=C/O", "barrier": 2.89, "reaction_energy": -0.32, "error": 0.03}, {"product": "O=C=CSCC1CC1=O", "barrier": 2.9, "reaction_energy": -0.91, "error": 0.03}]}
{"reactant": "CCOCC(O)CC", "reactions_ev": [{"product": "C=C.CCC(O)CO", "barrier": 3.08, "reaction_energy": 0.83, "error": 0.01, "type": "loss of ethylene"}, {"product": "C/C=C/COCC.O", "barrier": 3.17, "reaction_energy": 0.64, "error": 0.01, "type": "loss of water"}, {"product": "CC.CCOCC=O", "barrier": 4.05, "reaction_energy": 0.74, "error": 0.01, "type": "loss of ethane"}, {"product": "CCC=O.CCOC", "barrier": 4.3, "reaction_energy": 0.72, "error": 0.01}]}
{"reactant": "CC[C@@H](N)[C@H](Cl)CC", "reactions_ev": [{"product": "C/C=C/C(N)CC.Cl", "barrier": 2.27, "reaction_energy": 0.85, "error": 0.02, "type": "loss of hydrogen chloride"}]}
{"reactant": "NCC1CCC(O)=C1Br", "reactions_ev": [{"product": "C=N.OC1CCC=C1Br", "barrier": 2.64, "reaction_energy": 1.28, "error": 0.03}, {"product": "C=C1CCC(O)=C1Br.N", "barrier": 2.95, "reaction_energy": 0.41, "error": 0.03, "type": "loss of ammonia"}, {"product": "NC[C@@H]1CCC(=O)[C@@H]1Br", "barrier": 3.1, "reaction_energy": -0.33, "error": 0.03, "type": "[1,3] hydrogen shift"}, {"product": "CCC(CN)C(Br)=C=O", "barrier": 3.91, "reaction_energy": 0.84, "error": 0.03}]}